Calculated reactions, lowest barriers found (electronic energies, gas phase; products apart)

reaction, barrier, reaction energy (kcal/mol)
C/C(S)=C(\F)OC=O>>CC1=C(F)OC(O)S1,37 ± 1,1 ± 1
C/C(S)=C(\F)OC=O>>C/C([SH+]C=O)=C(/[O-])F,49 ± 2,29 ± 1
C/C(S)=C(\F)OC=O>>C=O.CC(=S)C(=O)F,52 ± 1,14 ± 1